Calculated relative energies of isomers, eV (electronic energies, gas phase; best shapes found; from a machine-learned potential)

CC(C)=C=NC(C)=C=N  0.00
CNC#CN=C=C(C)C  1.06 ± 0.03
CN=C=C1N=C1C(C)C  1.20 ± 0.03
C/N=C\C#[N+][C-]=C(C)C  1.41 ± 0.03

---

C=C([SiH3])/C=C/[SiH3]  0.00
[SiH3]C1=CC([SiH3])C1  0.45 ± 0.02
C=C([SiH3])C1C[SiH2]1  0.52 ± 0.02
CC(=[SiH2])/C=C/[SiH3]  0.68 ± 0.02
[SiH3]C/C=C1/C[SiH2]1  0.77 ± 0.02

---

C=CC(OC(C)=O)c1ccc(Cl)cc1  0.00
C=C/C(OC(C)=O)=C1/C=CC(Cl)=CC1  1.14 ± 0.04
C=C[C@H]1OC(=C)O[C@]12C=CC(Cl)=CC2  2.04 ± 0.04

---

C=C1CCC[Si]1(C)C  0.00
C=CC(=C)[Si](C)(C)C  0.40 ± 0.02
C[Si](C)(C)C1=CCC1  0.78 ± 0.02
C=CC1(C)C[Si]1(C)C  1.27 ± 0.03

---

C=CC(O)OC(=O)CCOC  0.00
COCCC(=O)OC/C=C\O  0.04 ± 0.02
COCCC(=O)OC/C=C/O  0.17 ± 0.02
C=CC(O)O/C(O)=C/COC  1.05 ± 0.02

---

O=C=NCCP=S  0.00
O=C1N=CCP1S  0.07 ± 0.02
O=C=NC/C=P/S  0.37 ± 0.02
OC1=P(=S)CC=N1  0.74 ± 0.02
C=C/N=C1/OP1S  1.34 ± 0.02
SC1CP2OC2=N1  2.83 ± 0.02

---

N#C/C=C/COC(=O)CCO  0.00
C=CC(C#N)OC(=O)CCO  0.25 ± 0.03
N#CC1=CCC(O)(CCO)O1  0.30 ± 0.03
C=CC1O/C(=C/CO)OC1=N  1.11 ± 0.03

---

CO/C(C)=C\C(=N)[SiH3]  0.00
CO/C(C)=C/C(=N)[SiH3]  0.09 ± 0.02
COC(C)=C=C(N)[SiH3]  0.62 ± 0.02

---

C=CC(Br)OC(=O)CC(C)=O  0.00
C=CC(Br)OC(=O)/C=C/CO  0.68 ± 0.03
C=C[C@H](Br)OC(=O)C[C@H]1CO1  1.20 ± 0.03
O=C(CC1CO1)OC/C=C/Br  1.24 ± 0.03
C[C@H]1O/C(=C\[C@H]2CO2)O[C@H]1Br  1.57 ± 0.03

---

NC(=O)CC(N)/C=C\C#CP  0.00
NC1=C[C@H](N)[C@@H](CC#CP)O1  0.65 ± 0.03
N[C@]12C[C@H](N1)[C@@H](CC#CP)O2  1.44 ± 0.03
N=C=C[C@H](N)[C@H](O)CC#CP  1.60 ± 0.03
N[C@H]1[C@@H]2C(P)=C=C[C@H]1O[C@@H]2N  1.85 ± 0.03